Lowest calculated barriers found (gas phase, electronic energies; relative to separate molecules; products apart, ions in contact; closed-shell steps only)

CC1(C)N=C1C(=O)SN
→ C=C(C)C(=N)C(=O)SN: barrier 46.3 ± 2.1 kcal/mol, ΔE -22.4 ± 0.7 kcal/mol
→ C=C(C)N=C=C(O)SN: barrier 53.7 ± 0.6 kcal/mol, ΔE 12.8 ± 0.7 kcal/mol

CC1(C)CCC(C)(F)C1=O
→ CC1=CCC(C)(C)C1=O.F: barrier 57.7 ± 0.7 kcal/mol, ΔE 5.6 ± 0.7 kcal/mol  (loss of hydrogen fluoride)
→ C=C(C)CCC(C)(F)C=O: barrier 77.4 ± 0.7 kcal/mol, ΔE 22.9 ± 0.7 kcal/mol
→ C=C(F)CCC(C)(C)C=O: barrier 85.9 ± 0.7 kcal/mol, ΔE 23.8 ± 0.7 kcal/mol
→ C[C@@]12CC[C@@](C)(F)[C@]1(O)C2: barrier 86.9 ± 2.1 kcal/mol, ΔE 15.0 ± 0.7 kcal/mol
→ CC(C)=CCC(C)(F)C=O: barrier 89.0 ± 0.7 kcal/mol, ΔE 20.6 ± 0.7 kcal/mol
→ C=CC(C)(F)C(O)=C(C)C: barrier 89.6 ± 2.1 kcal/mol, ΔE 31.3 ± 0.7 kcal/mol
→ C=CC(C)(C)/C(O)=C(/C)F: barrier 93.4 ± 2.1 kcal/mol, ΔE 34.4 ± 0.7 kcal/mol

C#CCOC.N=CCCCl
→ COC=C=CC(N)CCCl: barrier 32.7 ± 0.7 kcal/mol, ΔE -25.3 ± 0.7 kcal/mol  (addition)

NN1C=CCC1.SC1=NC12CO2
→ N[N+]1=CCCC1.[S-]C1=NC12CO2: barrier 3.3 ± 0.9 kcal/mol, ΔE -18.6 ± 0.8 kcal/mol  (hydrogen transfer between molecules)
→ NN1CC=C[C@@H]1[C@@]1(S)N[C@@]12CO2: barrier 33.3 ± 0.8 kcal/mol, ΔE -27.0 ± 0.8 kcal/mol  (addition)

C=CCCSS.O=NC12CN1C2
→ SSC/C=C\CONC12CN1C2: barrier 27.5 ± 0.8 kcal/mol, ΔE -18.5 ± 0.9 kcal/mol  (addition)

NCCB1CCCO1
→ B1CCCO1.C=CN: barrier 45.3 ± 0.6 kcal/mol, ΔE 29.2 ± 0.6 kcal/mol
→ [NH3+]C/C=[B-]1/CCCO1: barrier 53.7 ± 0.6 kcal/mol, ΔE 40.8 ± 0.6 kcal/mol  ([1,3] hydrogen shift)
→ CCCOB1CCN1: barrier 58.8 ± 0.6 kcal/mol, ΔE -3.5 ± 0.6 kcal/mol
→ NCC[BH-]1CCC=[O+]1: barrier 68.1 ± 0.6 kcal/mol, ΔE 41.6 ± 0.6 kcal/mol  (hydrogen shift)
→ C=CCB(O)CCN: barrier 84.3 ± 0.6 kcal/mol, ΔE 3.8 ± 0.6 kcal/mol
→ C=N.CB1CCCO1: barrier 100.7 ± 0.6 kcal/mol, ΔE 20.2 ± 0.6 kcal/mol

C=C(S)C=C1CCNCC1
→ SC1=CC2(CCNCC2)C1: barrier 48.1 ± 0.7 kcal/mol, ΔE 6.0 ± 0.7 kcal/mol  (ring closure (ring of 4))
→ C/C(S)=C\[C@@]12CCN[C@@H]1C2: barrier 61.9 ± 0.7 kcal/mol, ΔE 12.9 ± 0.7 kcal/mol
→ C=C/C(=C/C(=C)S)CCN: barrier 66.8 ± 0.7 kcal/mol, ΔE 13.3 ± 0.7 kcal/mol

CCCC(C)C=S
→ C/C=C/S.C=CC: barrier 48.4 ± 0.5 kcal/mol, ΔE 25.0 ± 0.5 kcal/mol  (loss of propene)
→ C/C=C\S.C=CC: barrier 50.0 ± 0.5 kcal/mol, ΔE 24.6 ± 0.5 kcal/mol  (loss of propene)
→ C/C=C/CC.C=S: barrier 62.0 ± 0.5 kcal/mol, ΔE 28.4 ± 0.5 kcal/mol
→ C[C@@H]1CCC[C@@H]1S: barrier 62.1 ± 0.5 kcal/mol, ΔE -13.4 ± 0.5 kcal/mol
→ C=CCCC.C=S: barrier 66.8 ± 2.1 kcal/mol, ΔE 30.6 ± 0.5 kcal/mol